[R]CF with 2-methoxybutadiene (addition): calculated barriers for 5 substituents R (electronic energies, gas phase; relative to separate molecules; closed-shell steps only; lowest routes found; ±0.04 eV)

R = difluoromethyl: C=CC(=C)OC.FCC(F)F → CO/C(C)=C/CC(F)C(F)F

| R | barrier relative to R = H (eV) | reaction energy (eV) |
|---|---|---|
| methylthio | -0.29 | -1.10 |
| methoxy | -0.18 | -1.17 |
| trifluoromethoxy | -0.12 | -1.14 |
| difluoromethyl | -0.06 | -0.92 |
| H | 0.00 | -1.06 |
(R = H: 2.60 eV)